Calculated barriers (gas phase, no zero-point energy; relative to separate molecules; machine-learned potential)

# OC1(OOCP)[BH2-][SH+]C1

| product | barrier (kJ/mol) |
|---|---|
| OC1(OCP)C[SH+][BH2-]O1 | 115 ± 9 |
| O=C1[BH2-][SH+]C1.OOCP | 200 ± 3 |

* * *

# CO.CS(=O)(=O)COP(=O)(O)O

| product | barrier (kJ/mol) |
|---|---|
| COP(O)(O)(O)OCS(C)(=O)=O | 117 ± 4 |
| COS(C)(=O)(O)COP(=O)(O)O | 185 ± 4 |
| CS(=O)([O-])(CO)CO[P+](O)(O)O | 393 ± 4 |

* * *

# CNO[C@H](F)[C@@]1(F)CC[Si@@H]1C

| product | barrier (kJ/mol) |
|---|---|
| CN1O[C@H](F)[C@@H](F)CC[Si@@H]1C | 145 ± 3 |
| C=N.C[Si@H]1CC[C@]1(F)[C@H](O)F | 246 ± 3 |

* * *

# C=NSC#CC.Oc1ccoc1

| product | barrier (kJ/mol) |
|---|---|
| C=NS/C=C(\C)C1OC=CC1=O | 88 ± 4 |
| C=C=C(SN=C)C1(O)C=COC1 | 163 ± 4 |

* * *

# COc1nc(O)nc(=N)o1

| product | barrier (kJ/mol) |
|---|---|
| COC(=O)NC(=O)N=C=N | 190 ± 3 |

* * *

# BrC1=C2CCC1CO2

| product | barrier (kJ/mol) |
|---|---|
| O=C1CC[C@H]2C[C@@]12Br | 113 ± 9 |
| Br[C@H]1C2=[O+][CH-][C@H]1CC2 | 156 ± 9 |